Computed reactions and their energies (gas phase, no zero-point energy; products apart; closed-shell steps only; ±0.7 kcal/mol)

From CCC(=O)/C(CC)=C(/N)F
1. CCC(=O)C(=C=N)CC.F; reaction energy 18.4 kcal/mol  (loss of hydrogen fluoride)
2. CCC(=O)C(CC)C(=N)F; reaction energy -3.9 kcal/mol  ([1,3] hydrogen shift)
3. C.C=C(C(=N)F)C(=O)CC; reaction energy 16.2 kcal/mol  (loss of methane)
4. C=C.CCC(=C=O)C(N)F; reaction energy 36.4 kcal/mol  (loss of ethylene)
5. CC/C(=C1\O[C@H]1C)[C@H](N)F; reaction energy 32.8 kcal/mol